Calculated relative energies of isomers, kcal/mol (gas phase, no zero-point energy; best shapes found; ±0.6 kcal/mol)

| isomer | energy |
|---|---|
| FC1=NCC(S)CC1 | 0 |
| F[C@]12CC[C@H](CN1)S2 | 2 |
| C=C(S)CCC(=N)F | 14 |
| CC/C(F)=N\CC=S | 22 |
| C/N=C(/F)CCC=S | 22 |
| C=NC(F)CCC=S | 27 |

---

| isomer | energy |
|---|---|
| B[C@H]1CC[C@]23CC[C@]12CO3 | 0 |
| B[C@H]1CC[C@@]2(O)C[C@@]13C[C@H]23 | 7 |
| B[C@H]1CC[C@@]2(O)C=C1CC2 | 8 |

---

| isomer | energy |
|---|---|
| C=C(C=O)C/C=N/N | 0 |
| N/N=C/C/C=C/C=O | 1 |
| N/N=C/CC1=CC1O | 41 |

---

| isomer | energy |
|---|---|
| C=CC(=C)C(C)(C)C=N | 0 |
| CC(C)(C=N)C1=CCC1 | 6 |
| CC1(C)C=NC12CCC2 | 10 |
| CC1(C)[C@H](N)[C@@]12C=CC2 | 20 |

---

| isomer | energy |
|---|---|
| CN(BO)[Si](C)(C)Br | 0 |
| BN(C)[Si](O)(Br)CC | 15 |
| BN(C)C[Si](C)(O)Br | 33 |
| BN(C)[Si](C)(Br)CO | 55 |
| CN(BBr)[SiH](C)CO | 62 |

---

| isomer | energy |
|---|---|
| BN1CC(=O)C(O)=C1C=C | 0 |
| B/N=C\C(=C/C)C(O)=C=O | 36 |
| BN1C[C@]12C(=O)C(=O)[C@@H]2C | 38 |
| BN1CC1(C=C)C(O)=C=O | 57 |